Calculated reaction energies (electronic energies, gas phase; products apart; closed-shell steps only; from a machine-learned potential)

{
 "reactant": "C/C=C/C(Cl)N(CC)OC",
 "reactions_kj_mol": [
  {
   "product": "C/C=C/C(Cl)=N/CC.CO",
   "reaction_energy": -104,
   "error": 3,
   "type": "loss of methanol"
  },
  {
   "product": "C/C=C/C(Cl)/N=C/C.CO",
   "reaction_energy": -79,
   "error": 3,
   "type": "loss of methanol"
  },
  {
   "product": "C/C=C/C(Cl)NOC.C=C",
   "reaction_energy": 106,
   "error": 3,
   "type": "loss of ethylene"
  },
  {
   "product": "C/C=C/C(Cl)N(C)COC",
   "reaction_energy": -103,
   "error": 3
  }
 ]
}

* * *

{
 "reactant": "C[C@@H]1[C@H](C)O[C@@H]1O",
 "reactions_kj_mol": [
  {
   "product": "C[C@H](O)[C@@H](C)C=O",
   "reaction_energy": -49,
   "error": 1
  },
  {
   "product": "C/C=C\\C.O=CO",
   "reaction_energy": -20,
   "error": 1,
   "type": "retro-[2+2] cycloaddition"
  }
 ]
}